Isomers, calculated energies in kcal/mol (gas phase, electronic energies; best shapes found; machine-learned potential)

isomer,energy
C=C1NCC12COC(=O)C2=C,0
C#CC1(CO)CNC(=O)C1=C,6 ± 1
C#CC1(CN)COC(=O)C1=C,9 ± 1
C#C[C@]12CN[C@](O)(OC1)C2=C,28 ± 1
C#CC(C=O)(CN)C(=C)C=O,33 ± 1
NC[C@]12CO[C][C@]13C[C@@]32C=O,76 ± 1

isomer,energy
O/N=c1/[nH][nH]cp1,0
N=CPC(=N)N=O,19 ± 1
C1=[PH]2ON=C2NN1,43 ± 1
O=NC1=[PH]=CNN1,45 ± 2
NNC1(N=O)C=P1,48 ± 1
O=N[C@]12NN[C@H]1P2,57 ± 1

isomer,energy
N=C=CC(=O)C1CCC1,0
c1cc(C2CCC2)on1,4 ± 1
C1=CN2CCCC=C1O2,46 ± 1

isomer,energy
NC(=S)CCCNO,0
N=C(S)CCCNO,10 ± 1
N/C(S)=C/CCNO,17 ± 1
[NH3+]/C([S-])=C/CCNO,34 ± 1

isomer,energy
CC(=C=C=O)CO,0
O=C=C1CC1CO,6 ± 1
OC1OCC2=C1C2,41 ± 1
O[C]C1=C(CO)C1,70 ± 1

isomer,energy
CC(Cl)C(N)=O,0
NC(=O)CCCl,1 ± 1
N=C(O)CCCl,13 ± 1
N/C(O)=C\CCl,22 ± 1
N/C(O)=C/CCl,22 ± 1
NC1(Cl)CCO1,34 ± 1
N[C@]1(O)C[C@@H]1Cl,39 ± 1

isomer,energy
CC(C)C(=C=C(F)Cl)C=O,0
C[C@H](C#C[C@H](F)Cl)CC=O,1 ± 1
C[C@H](C#C[C@@H](F)Cl)CC=O,1 ± 1
CC(C=C=C(F)Cl)CC=O,5 ± 1
C[C@H]1C[C@@H](O)C1=C=C(F)Cl,15 ± 1

isomer,energy
O=C1C2=C1OCNSC2,0
NCOC1=C(C=S)C1=O,4 ± 1
C=NSCC1=C(O)C1=O,6 ± 1
OC1=C2OCNSC=C12,28 ± 1

isomer,energy
CC1=NCCNC1(S)C(O)=S,0
CC1=NCC[NH2+]C1([S-])C(O)=S,2 ± 1
CC(=N/CC=N)/C(S)=C(/O)S,19 ± 1

isomer,energy
O=C(O)C(=O)C=C=NCO,0
O=C(O)c1cc(CO)no1,3 ± 1
O=C(O)C1=CC2(CO2)NO1,44 ± 1